Isomers by computed energy, kcal/mol (electronic energies, gas phase; best shapes found; machine-learned potential, ±0.8 kcal/mol)

| isomer | energy |
|---|---|
| NC(=O)C(Cl)/C(S)=C\CC=O | 0.0 |
| N[C@@H]1O[C@H]2C=CO[C@@]2(S)[C@@H]1Cl | 12.9 |
| N[C@@H]1O[C@@H](CC=O)C(S)=C1Cl | 14.2 |
| N[C@@H]1O[C@H]2C[C@H](O)[C@]1(Cl)C2=S | 14.2 |
| N[C@@H]1O[C@H]2CCO[C@]1(Cl)C2=S | 21.7 |
| NC(O)/C(Cl)=C(S)\C=C\C=O | 22.1 |
| N=C/C(Cl)=C(/S)C(O)CC=O | 24.5 |

| isomer | energy |
|---|---|
| C=C(C)C(=O)CNC=S | 0.0 |
| C=C1CC(S)NCC1=O | 3.7 |
| C=C1C[C@@H]2NC[C@@]1(O)S2 | 4.5 |
| C=C1CC([S-])[NH2+]CC1=O | 24.5 |